[3+2] cycloaddition, calculated (gas phase, no zero-point energy; relative to separate molecules; ±4 kJ/mol)

(barrier, reaction energy; kJ/mol)
C#[N+][O-].c1c[nH]c(C2CO2)c1 → C1=NO[C@H]2NC([C@@H]3CO3)=C[C@@H]12: 82, -104
C=C(C)c1ccc[nH]1.CN=[N+]=[N-] → CN1N=NCC1(C)c1ccc[nH]1: 85, -109
C=[N+](C)[O-].Sc1ccc[nH]1 → CN1C[C@H]2NC(S)=C[C@H]2O1: 92, -44
C=[N+]=[N-].CC(=O)c1ccc[nH]1 → CC(=O)[C@]12CN=N[C@H]1C=CN2: 116, -36
CC(=O)Nc1ccc[nH]1.CN=[N+]=[N-] → CC(=O)NC1=C[C@H]2[C@H](N=NN2C)N1: 121, -32
C=C(C)c1ccc[nH]1.CN=[N+]=[N-] → C=C(C)C1=C[C@H]2[C@H](N=NN2C)N1: 122, -35
[N-]=[N+]=N.c1c[nH]c(-c2ccncc2)c1 → C1=C(c2ccncc2)N[C@H]2N=NN[C@@H]12: 129, -17